Calculated reactions (electronic energies, gas phase; relative to separate molecules; from a machine-learned potential, ±0.03 eV)

C1(=[CH2:3])C2=[CH:4]C12.CC(F)N[CH:2]=[CH2:1]>>C[C@H](F)N[C@H:2]1[CH2:1][CH2:3]C2=C3[C@H]2[C@@H:4]31
formed C1–C3, C2–C4
barrier 1.06 eV   ΔE -0.86 eV